Isomers, calculated energies in kcal/mol (electronic energies, gas phase; best shapes found; ±0.7 kcal/mol)

isomer,energy
C/N=C(/N[SiH3])C(C)C,0
CN/C(=N/[SiH3])C(C)C,0
CC(C)C(=N)N(C)[SiH3],1

isomer,energy
CC(=N)C(C)(C)COC(N)=O,0
CC1(C)COC(=N)C1(C)NO,49
CC1(C)CO[C@@]2(N)ON[C@@]12C,56
CC1NOC(=N)OCC1(C)C,56
CC(C)(CO)C1(C)NOC1=N,67
CC1(C)COC(=[NH2+])C1(C)N[O-],91

isomer,energy
C[C@@H]1NO[C@](C)(CO)[C@H]1C,0
CCNOC1(C)CCOC1,11
C=CC(C)(CO)ONCC,22
CCNO[C@@]1(C)CO[C@H]1C,27

isomer,energy
CC(=O)C(Br)(C#N)CF,0
NC1=CC(=O)C1(Br)CF,6
N=C1CC(=O)C1(Br)CF,17
N=C1C=C(O)C1(Br)CF,22
[NH+]#CC/C([O-])=C(/Br)CF,62